Lowest calculated barriers found (gas phase, no zero-point energy; products apart; ±0.3 kcal/mol)

reaction, barrier, reaction energy (kcal/mol)
C#C[C@@H]1CC[C@]1(C)O>>C=C=CCCC(C)=O,32.2,-14.5
C#C[C@@H]1CC[C@]1(C)O>>C=C=CCCC(=C)O,57.0,-2.7
C#C[C@@H]1CC[C@]1(C)O>>C#CC1CCC1=C.O,75.7,22.0